Retro-[4+2] cycloaddition, calculated (gas phase, no zero-point energy; closed-shell steps only; ±0.7 kcal/mol)

barrier in kcal/mol
ClC1=C2CSC2CON1>>C=O.N=C(Cl)C1=CSC1  21.7
O=NC1=CNCSC1=O>>C=S.N=CC(=C=O)N=O  52.9
CC1=C(PCl)CN=CC1>>C#N.C=C(C)C(=C)PCl  55.1
COC(=O)OC1=CNCCN1>>C=C.COC(=O)OC(=N)C=N  58.1